Calculated reaction energies (gas phase, no zero-point energy; products apart, ions in contact; machine-learned potential, ±2 kJ/mol)

From C=NC(C)(Br)CO

| product | reaction energy (kJ/mol) | kind |
|---|---|---|
| Br.CC1=NCOC1 | 22 | loss of hydrogen bromide |
| Br.C=NC(=C)CO | 106 | loss of hydrogen bromide |
| Br.C=N/C(C)=C/O | 82 | loss of hydrogen bromide |
| C/N=C(/C)Br.C=O | 68 | loss of formaldehyde |
| Br.C=NC(C)C=O | 67 | loss of hydrogen bromide |
| CC1(Br)COCN1 | -16 |  |

From C=C1C[C@H](C#N)S[C@@](C)(Br)N1

| product | reaction energy (kJ/mol) | kind |
|---|---|---|
| Br.C=C1CC(C#N)SC(C)=N1 | 45 | loss of hydrogen bromide |
| C=C1CC(C#N)SC(C)=[NH+]1.[Br-] | 7 | dissociation |
| CC1=N[C@](C)(Br)S[C@@H](C#N)C1 | -14 | [1,3] hydrogen shift |
| C=C(Br)SC(C#N)CC(C)=N | 71 |  |
| C=C1C[C@H]2S[C@@](C)(Br)N1C2=N | 75 |  |